Lowest calculated barriers found (gas phase, no zero-point energy; from a machine-learned potential, ±0.4 kcal/mol)

Reactions of C=C(CC)CS/C(C)=N/C
  C/C=C1/CSC(C)(NC)C1   activation energy 46.8 kcal/mol, ΔE = -9.1 kcal/mol

Reactions of C1NC2=C(C2)[SiH2]1
  C=C1[C]NC[SiH2]1   activation energy 15.9 kcal/mol, ΔE = -14.2 kcal/mol
  C1=C2NC[SiH2]C12   activation energy 50.0 kcal/mol, ΔE = 6.0 kcal/mol
  C=C1C=NC[SiH2]1   activation energy 65.9 kcal/mol, ΔE = -46.3 kcal/mol
  C/N=C1/CC1=[SiH2]   activation energy 90.1 kcal/mol, ΔE = 14.6 kcal/mol